Isomers by computed energy, eV (gas phase, no zero-point energy; best shapes found)

CC1=[N+]=N[C@]2(Br)[SiH-][C@H]12 < C=C1N=N[C@]2(Br)[SiH2][C@H]12 < BrC1=NN2CC2=C[SiH2]1 < BrCC1=NN=C2[SiH2]C12 < BrC1=NN=C2CC2[SiH2]1 < C=C1N=[NH+][C@]2(Br)[SiH-][C@H]12 < C=C1N=[N+]=C(Br)C1[SiH2-]
0.00, 0.11 ± 0.02, 0.36 ± 0.03, 0.36 ± 0.02, 0.38 ± 0.03, 1.05 ± 0.03, 1.18 ± 0.09

CC1=CC[C@H](C)[C@]1(N)S < C=C[C@]1(C)S[C@]1(N)CC < C[C@H]1C(=N)[C@](C)(S)[C@H]1C < C=CC(C)(S)/C(N)=C/C < C=C[C@]1(N)[C@@H](C)[C@@]1(C)S
0.00, 0.63 ± 0.03, 0.67 ± 0.03, 0.78 ± 0.03, 1.20 ± 0.03